Calculated reactions and barriers (gas phase, electronic energies; relative to separate molecules; products in contact; machine-learned potential, ±0.8 kcal/mol)

C#CC(NC)=[CH2:2].O=C(C(O)F)[SH:1]>>C#C/C(=[NH+]\C)[CH3:2].O=C(C(O)F)[S-:1]
broken S1–H3; formed H3–C2
Ea = 9.4 kcal/mol, energy change -14.0 kcal/mol

C=C(NC)[C:4]#[CH:3].OC(F)C(=[O:1])[SH:2]>>C=C(NC)[C:4]([O:1]C(C(O)F)=[S:2])=[CH2:3]
broken S2–H5; formed O1–C4, H5–C3
Ea = 25.3 kcal/mol, energy change -30.6 kcal/mol

C#CC(=C)[NH:3]C.OC(F)[C:2](S)=[O:1]>>C#CC(=C)[N:3](C)[C@:2](S)([C@@H](O)F)[OH:1]
broken N3–H4; formed O1–H4, C2–N3
Ea = 36.4 kcal/mol, energy change -2.4 kcal/mol